Lowest calculated barriers found (gas phase, no zero-point energy; reactants and products apart; from a machine-learned potential)

**COC(C=N)=C(N)N**

| product | barrier (kcal/mol) | reaction energy (kcal/mol) |
|---|---|---|
| CO/C(=C/N)C(=N)N | 7.5 ± 0.6 | -3.6 ± 0.6 |
| COC1=CNC1(N)N | 48.5 ± 0.6 | 26.2 ± 0.6 |
| CN/C=C(\[O-])C(N)=[NH2+] | 66.2 ± 0.6 | 2.8 ± 0.6 |

---

**CN[Si]1(O)CCOCO1**

| product | barrier (kcal/mol) | reaction energy (kcal/mol) |
|---|---|---|
| C[NH2+][Si]1([O-])CCOCO1 | 39.9 ± 0.6 | 24.9 ± 0.6 |
| CCOCO[Si](=O)NC | 59.9 ± 0.6 | 30.8 ± 0.6 |
| CN[SiH](O)CCOC=O | 67.0 ± 0.6 | 29.3 ± 0.6 |
| C=C[Si](O)(NC)OCO | 73.5 ± 0.6 | 10.1 ± 0.6 |
| CCOCO/[Si](O)=N/C | 78.3 ± 0.6 | 50.7 ± 0.6 |
| CCOCO/[Si](O)=N\C | 82.0 ± 0.6 | 50.3 ± 0.6 |

---

**C1=NOPC1.CC(S)ON=S**

| product | barrier (kcal/mol) | reaction energy (kcal/mol) |
|---|---|---|
| CC(S)ON(S)P1CC=NO1 | 20.1 ± 0.8 | -34.4 ± 0.8 |

---

**CC12C=C1C2.O=C1CC(Br)C1**

| product | barrier (kcal/mol) | reaction energy (kcal/mol) |
|---|---|---|
| C[C@@]12C=C1[C@@H]2[C@]1(O)C[C@@H](Br)C1 | 21.7 ± 0.8 | -15.2 ± 0.8 |

---

**CC(S)O[SiH3].O=CC1COC1**

| product | barrier (kcal/mol) | reaction energy (kcal/mol) |
|---|---|---|
| C[C@@H](O[SiH3])S[C@@H](O)C1COC1 | 35.5 ± 0.8 | -12.1 ± 0.8 |
| C[C@@H](O[SiH3])S[C@H](O)C1COC1 | 36.6 ± 0.8 | -11.8 ± 0.8 |
| C[C@@H](C=O)CO[SiH2]O[C@@H](C)S | 60.1 ± 0.8 | -70.6 ± 0.8 |
| O=C[C@@H](CO)CC[C@H](S)O[SiH3] | 87.2 ± 2.1 | -35.2 ± 0.8 |

---

**C/N=C/OC(=O)COC**

| product | barrier (kcal/mol) | reaction energy (kcal/mol) |
|---|---|---|
| COCC(=O)N(C)C=O | 24.7 ± 0.6 | -17.3 ± 0.6 |
| CNC=O.COC=C=O | 39.3 ± 0.6 | 26.7 ± 0.6 |
| C/N=C/O/C(O)=C\OC | 75.2 ± 0.6 | 19.4 ± 0.6 |
| C=NCOC(=O)COC | 81.6 ± 0.7 | 4.1 ± 0.6 |
| C/N=C/OCOC.[C-]#[O+] | 83.7 ± 0.6 | 9.5 ± 0.6 |
| C/N=C/OCC(=O)OC | 91.7 ± 0.7 | -9.5 ± 0.6 |